Lowest calculated barriers found (gas phase, no zero-point energy; reactants and products apart; closed-shell steps only)

# FC1=CPCNC1
1. FC1=C[P-]C[NH2+]C1; Ea = 2.05 ± 0.02 eV, energy change 1.56 ± 0.02 eV  (hydrogen shift)
2. C=C(F)C=P.C=N; Ea = 2.11 ± 0.02 eV, energy change 1.56 ± 0.02 eV  (retro-[4+2] cycloaddition)
3. C1#CPCNC1.F; Ea = 3.55 ± 0.02 eV, energy change 2.45 ± 0.02 eV  (loss of hydrogen fluoride)

* * *

# C/N=C(/S)Cl.N=CSO
1. CN(C(=S)Cl)C(N)SO; Ea = 0.48 ± 0.03 eV, energy change -0.80 ± 0.03 eV  (addition)
2. CNC(S)(Cl)/N=C\SO; Ea = 2.31 ± 0.03 eV, energy change -0.40 ± 0.03 eV  (addition)

* * *

# CC1C=C(O)N=C(P)OC1
1. CC1=CC(O)=NC(P)OC1; Ea = 1.56 ± 0.03 eV, energy change 0.02 ± 0.03 eV  ([1,5] hydrogen shift)
2. CC(C=C=O)COC(=N)P; Ea = 1.68 ± 0.03 eV, energy change 0.41 ± 0.03 eV
3. C[C@@H]1CO[C@]2(P)N=C(O)[C@H]12; Ea = 1.72 ± 0.03 eV, energy change 0.17 ± 0.03 eV  (ring closure (ring of 4))
4. CC1C=C(O)NC(=P)OC1; Ea = 1.98 ± 0.03 eV, energy change 0.17 ± 0.03 eV  ([1,3] hydrogen shift)
5. C[C@@H]1C[C@@H]1/C(O)=N\C(=O)P; Ea = 2.34 ± 0.03 eV, energy change -0.13 ± 0.03 eV  ([1,5] shift of a group)
6. CC(/C=C(/O)N=C=P)CO; Ea = 2.47 ± 0.03 eV, energy change 0.75 ± 0.03 eV
7. C=C(C)/C=C(/O)NC(=O)P; Ea = 2.69 ± 0.03 eV, energy change -0.39 ± 0.03 eV
8. C[C@@H]1CO[C@@H]2N=C(O)[C@H]1P2; Ea = 3.46 ± 0.09 eV, energy change -0.61 ± 0.03 eV

* * *

# CCCOC(=N)Cl
1. CCCOC#N.Cl; Ea = 1.86 ± 0.02 eV, energy change 0.84 ± 0.02 eV  (loss of hydrogen chloride)
2. C=CC.NC(=O)Cl; Ea = 1.90 ± 0.02 eV, energy change -0.01 ± 0.02 eV  (loss of propene)
3. CCCNC(=O)Cl; Ea = 2.37 ± 0.02 eV, energy change -0.89 ± 0.02 eV  ([1,3] shift of a group)
4. CCCO.N#CCl; Ea = 3.07 ± 0.02 eV, energy change 1.07 ± 0.02 eV
5. NC1(Cl)CCCO1; Ea = 3.91 ± 0.09 eV, energy change -0.40 ± 0.02 eV

* * *

# CC1(C)CP1N
1. C=C(C)CPN; Ea = 2.12 ± 0.02 eV, energy change 0.09 ± 0.02 eV
2. CC(C)(C)P=N; Ea = 2.60 ± 0.09 eV, energy change 0.12 ± 0.02 eV
3. CC(C)/C=P\N; Ea = 2.67 ± 0.02 eV, energy change -0.05 ± 0.02 eV

* * *

# C=C1CC(=C)C1.O=C(Br)P1CN1
1. C=C1C=C(COC(Br)P2CN2)C1; Ea = 1.71 ± 0.04 eV, energy change 0.08 ± 0.04 eV  (addition)
2. C=C1CC(C)(N2CP2C(=O)Br)C1; Ea = 2.15 ± 0.04 eV, energy change -1.07 ± 0.04 eV  (addition)

* * *

# C1C2CN12
1. C=CN=C; Ea = 1.62 ± 0.01 eV, energy change -1.13 ± 0.01 eV

* * *

# CNC(OC(N)ON)=C(C)C
1. CNC(=O)C(C)C.N=CON; Ea = 0.95 ± 0.03 eV, energy change -0.74 ± 0.03 eV
2. CNC(O[C]N)=C(C)C.NO; Ea = 1.81 ± 0.03 eV, energy change 1.63 ± 0.03 eV
3. CNC(OC=N)=C(C)C.NO; Ea = 2.05 ± 0.03 eV, energy change 0.58 ± 0.03 eV
4. CNC(=O)C(C)(C)N.NC=O; Ea = 2.20 ± 0.09 eV, energy change -3.10 ± 0.03 eV

* * *

# C=C(CC)CC(S)=C=C=S
1. C=C(CC)CC(=S)C=C=S; Ea = 1.27 ± 0.03 eV, energy change -0.51 ± 0.03 eV  ([1,3] hydrogen shift)

* * *

# C#CC#C[C@@H]1CCC[C@]1(N)S
1. C#CC#C[C@@H]1CCC[C@]1([NH3+])[S-]; Ea = 1.41 ± 0.03 eV, energy change 0.97 ± 0.03 eV  ([1,3] hydrogen shift)
2. C#CC#CC1CCCC1=N.S; Ea = 1.89 ± 0.03 eV, energy change 0.63 ± 0.03 eV  (loss of hydrogen sulfide)
3. C#CC=C=CCCCC(=N)S; Ea = 2.56 ± 0.03 eV, energy change 0.51 ± 0.03 eV
4. C#CC#CCCCCC(N)=S; Ea = 2.87 ± 0.03 eV, energy change -0.13 ± 0.03 eV
5. C#CC#CCCCCC(=N)S; Ea = 4.15 ± 0.03 eV, energy change 0.37 ± 0.03 eV

* * *

# CC1CN2CC(C)(C1)C2
1. CC1C=NCC(C)(C)C1; Ea = 2.51 ± 0.09 eV, energy change -1.02 ± 0.03 eV

* * *

# F[C@@H](C=S)[C@@]1(Cl)CO1
1. O=C1CS[C@@H](Cl)[C@@H]1F; Ea = 1.25 ± 0.02 eV, energy change -1.75 ± 0.02 eV
2. O=C(CCl)C(F)C=S; Ea = 2.06 ± 0.02 eV, energy change -0.94 ± 0.02 eV
3. O=C[C@@H](Cl)[C@@H](F)C=S; Ea = 2.38 ± 0.09 eV, energy change -0.82 ± 0.02 eV
4. Cl.F/C(C=S)=C1/CO1; Ea = 2.58 ± 0.02 eV, energy change 0.93 ± 0.02 eV  (loss of hydrogen chloride)
5. F/C(=C/S)C1(Cl)CO1; Ea = 2.64 ± 0.02 eV, energy change 0.00 ± 0.02 eV  ([1,3] hydrogen shift)
6. OC/C(Cl)=C(\F)C=S; Ea = 2.78 ± 0.02 eV, energy change -0.63 ± 0.02 eV
7. F.S=C=CC1(Cl)CO1; Ea = 3.19 ± 0.02 eV, energy change 0.43 ± 0.02 eV  (loss of hydrogen fluoride)